Computed barriers and reaction energies (gas phase, no zero-point energy; reactants and products apart; ±3 kJ/mol)

CN(C)[CH:2](C#[CH:1])[S:3][CH3:4]>>CN(C)[CH:2]=C=[CH2:1].[S:3]=[CH2:4]
broken C2–S3, C4–H5; formed C1–H5
ΔE 96 kJ/mol   activation energy 168 kJ/mol

* * *

O1[C@@H]2[C@H]1[C@H]2[SiH3:1].S=c1c(=[O:2])so[n:3]1[Cl:4]>>[ClH:4].[S-]c1c([O:2][SiH2:1][C@H]2[C@@H]3O[C@@H]32)[s+]o[n:3]1
broken Si1–H5, N3–Cl4; formed Si1–O2, H5–Cl4
ΔE -238 kJ/mol   activation energy 83 kJ/mol

Cln1osc(=[O:2])c1=[S:3].O1[C@@H]2[C@H]1[C@H]2[SiH3:1]>>ClN1OSC([O:2][SiH2:1][C@H]2[C@@H]3O[C@@H]32)=C1[SH:3]
broken Si1–H4; formed Si1–O2, H4–S3
ΔE -160 kJ/mol   activation energy 117 kJ/mol

Cln1osc(=[O:2])c1=[S:3].O1[C@@H]2[C@H]1[C@H]2[SiH3:1]>>ClN1OSC([OH:2])=C1[S:3][SiH2:1][C@H]1[C@@H]2O[C@@H]21
broken Si1–H4; formed Si1–S3, H4–O2
ΔE -148 kJ/mol   activation energy 153 kJ/mol

* * *

C[C@:1]12NC[C@H:3]([CH2:2]1)[C:4]2=O>>C[C:1](NC[CH:3]=[C:4]=O)=[CH2:2]
broken C1–C4, C2–C3
ΔE 10 kJ/mol   activation energy 169 kJ/mol

O=C1[C@@H]2CN[C@@:2]1([CH3:1])[CH2:3]2>>O=C1C([CH3:3])CN[C:2]1=[CH2:1]
broken C1–H4, C2–C3; formed C3–H4
ΔE -83 kJ/mol   activation energy 234 kJ/mol

C[C@@]12C[C@@H:1]([CH2:2]N1)[C:3]2=O>>CC1([CH:3]=O)C[CH:1]=[CH:2]N1
broken C1–C3, C2–H4; formed C3–H4
ΔE -56 kJ/mol   activation energy 256 kJ/mol

C[C@@]12C[C@@H](C[NH:1]1)[C:2]2=[O:3]>>C[C@@]12C[C@H]3C[N:1]1[C@:2]32[OH:3]
broken N1–H4; formed N1–C2, O3–H4
ΔE 144 kJ/mol   activation energy 318 kJ/mol

* * *

C/C=C(\C)C[O:1][C:2](=S)[OH:3]>>C/C=C(\C)C[OH:1].S=[C:2]=[O:3]
broken O1–C2, O3–H4; formed O1–H4
ΔE -30 kJ/mol   activation energy 170 kJ/mol

C/[CH:1]=[C:2](\C)COC(=S)[OH:3]>>C[C@@H:1]1[C@@H:2](C)COC(=S)[O:3]1
broken O3–H4; formed C1–O3, C2–H4
ΔE -19 kJ/mol   activation energy 271 kJ/mol

C/C(=[CH:1]\C)[CH2:2]O[C:3](O)=[S:4]>>CC1=[CH:2]O[C@@H:3](O)[S:4][C@@H:1]1C
broken C2–H5; formed C1–S4, C3–H5
ΔE 3 kJ/mol   activation energy 291 kJ/mol